Isomers by computed energy, eV (electronic energies, gas phase; best shapes found; machine-learned potential, ±0.02 eV)

CCC(=C=O)C(N)=O < CC1C(O)=C1C(N)=O < C=CC(O)=C=C(N)O < CC/C(O)=C1/OC1=N
0.00, 1.76, 1.94, 2.48